Calculated reactions (gas phase, no zero-point energy; reactants and products apart; ±3 kJ/mol)

CC(C(C)C)=[C:2]=C(O)N=[CH2:1]>>C/C(C(C)C)=[C:2]1\C(O)=N[CH2:1]1
formed C1–C2
ΔE -84 kJ/mol, barrier 107 kJ/mol

CC(=[C:2]=C(O)N=[CH2:1])[CH:3](C)C>>CC1=[C:2](/C(O)=N\[CH3:1])[C:3]1(C)C
broken C3–H4; formed C1–H4, C2–C3
ΔE 8 kJ/mol, barrier 199 kJ/mol

CC(C(C)C)=[C:4]=C([N:2]=[CH2:1])[OH:3]>>C/C(C(C)C)=[C:4]1/C(=[O:3])[N:2]1[CH3:1]
broken O3–H5; formed C1–H5, N2–C4
ΔE 2 kJ/mol, barrier 247 kJ/mol

C=NC(O)=[C:1]=C(C(C)C)[CH3:2]>>C=N/C(O)=[CH:1]\C(C(C)C)=[CH2:2]
broken C2–H3; formed C1–H3
ΔE -60 kJ/mol, barrier 272 kJ/mol

C=N[C:1](=C=C(C(C)C)[CH3:3])[OH:2]>>C=N[C:1]#CC(C(C)C)=[CH2:3].[OH2:2]
broken C1–O2, C3–H4; formed O2–H4
ΔE 78 kJ/mol, barrier 302 kJ/mol

C=NC(=C=[C:2](C(C)C)[CH3:3])[OH:1]>>C=NC(C#[C:2]C(C)C)=[O:1].[CH4:3]
broken O1–H4, C2–C3; formed C3–H4
ΔE 33 kJ/mol, barrier 332 kJ/mol

C1C[C:2]1=[CH2:1].N#CN=[C:3]=[CH:4]O>>N#C/N=[C:3]1\[CH2:1][C:2]2(CC2)[CH:4]1O
formed C1–C3, C2–C4
ΔE -230 kJ/mol, barrier 17 kJ/mol

C1C[C:2]1=[CH2:1].N#CN=[C:3]=[CH:4]O>>N#C/N=[C:3]1\[C:2]2(CC2)[CH2:1][CH:4]1O
formed C1–C4, C2–C3
ΔE -242 kJ/mol, barrier 20 kJ/mol